Isomers by computed energy, kcal/mol (gas phase, no zero-point energy; best shapes found; machine-learned potential, ±0.6 kcal/mol)

OCCC1=NNC1=S < N=NC(=C=S)CCO < SC12NN=C1CCO2 < OCCC1=NN=C1S
0.0, 3.6, 13.5, 22.5

CC1(F)C=C(C=N)C1 < C=C(F)CC1=CNC1 < C[C@]1(F)C[C@@]12C=NC2 < C[C@]1(F)CC2=CN[C@@H]21
0.0, 16.8, 18.0, 37.4

CS(=O)(=O)/C=C/CS(C)(=O)=O < CS(=O)(=O)CCC1CS1(=O)=O < CS(=O)(=O)/C=C\C=S(C)(=O)O < C=S(=O)(O)C/C=C/S(C)(=O)=O
0.0, 16.6, 36.2, 46.9

S=C1CCNS1 < SC1=CCNS1 < NCC=C1SS1 < SC12CCN1S2
0.0, 10.2, 18.4, 36.2